Computed reactions and barriers (electronic energies, gas phase; relative to separate molecules; ±3 kJ/mol)

CC(/C=[CH:1]/C#N)=[CH2:2].C[NH2:3]>>C/C(=C/[CH2:1]C#N)[CH2:2][NH:3]C
broken N3-H4; formed C1-H4, C2-N3
barrier 122 kJ/mol, reaction energy -49 kJ/mol

CC(/C=[CH:1]/C#N)=[CH2:2].N[CH3:3]>>CC(=C[CH:1](C#N)[CH2:3]N)[CH3:2]
broken C3-H4; formed C1-C3, C2-H4
barrier 168 kJ/mol, reaction energy -87 kJ/mol

CC(/C=[CH:1]/C#N)=[CH2:2].C[NH2:3]>>CC(=C[CH:1](C#N)[NH:3]C)[CH3:2]
broken N3-H4; formed C1-N3, C2-H4
barrier 264 kJ/mol, reaction energy -51 kJ/mol